C=CCC(=O)F with 7 partners: lowest calculated barriers found (gas phase, no zero-point energy; reactants and products apart; closed-shell steps only; ±3 kJ/mol)

| partner | products | barrier (kJ/mol) | reaction energy (kJ/mol) |
|---|---|---|---|
| formic acid | CC(CC(=O)F)OC=O | 142 | -79 |
| trimethylamine | CC(CC(=O)F)CN(C)C | 311 | -117 |
| hydrogen cyanide | C=NC/C=C/C(=O)F | 178 | -15 |
| hydrogen chloride | C=CCC(=O)Cl.F | 115 | 13 |
| imidazole | O=C(F)C[C@@H]1C[C@H]2C=N[C@@H]1N2 | 119 | -35 |
| N,N-dimethylvinylamine | C=CCC(=O)CC(F)N(C)C | 86 | -54 |
| hydroxylamine | C=CCC(=O)NO.F | 90 | -34 |